Calculated reactions, lowest barriers found (electronic energies, gas phase; products apart; closed-shell steps only; machine-learned potential)

Start: OCC1C=CC(CCl)=[NH+]1
  OC1C2C=CC(CCl)[NH+]12   barrier 65.9 ± 0.6 kcal/mol   ΔE = 24.5 ± 0.6 kcal/mol

Start: C=CC(N)(N)C(=C)N
  C=CC(=N)C(=C)N.N   barrier 53.5 ± 0.6 kcal/mol   ΔE = 8.4 ± 0.6 kcal/mol  (loss of ammonia)
  C=C=N.CC=C(N)N   barrier 62.2 ± 0.6 kcal/mol   ΔE = 22.4 ± 0.6 kcal/mol
  N=C1CCCC1(N)N   barrier 72.1 ± 2.1 kcal/mol   ΔE = -21.8 ± 0.6 kcal/mol
  [CH-]=C([NH3+])C(N)(N)C=C   barrier 72.9 ± 0.6 kcal/mol   ΔE = 64.1 ± 0.6 kcal/mol  ([1,3] hydrogen shift)
  C#CN.CC=C(N)N   barrier 73.5 ± 0.6 kcal/mol   ΔE = 36.5 ± 0.6 kcal/mol